Calculated reactions (gas phase, electronic energies; closed-shell steps only; ±0.6 kcal/mol)

C=C/C=N\C(C)CC
- CCC(C)N1C=CC1: barrier 58.9 kcal/mol  (ring closure (ring of 4))
- C.C=C=C/N=C/CC: barrier 82.6 kcal/mol  (loss of methane)